Easiest reactions found, calculated (electronic energies, gas phase; ±0.4 kcal/mol)

**COC(=O)C/C(C=O)=C/O**
→ COC1(O)CC(C=O)=CO1: barrier 52.5 kcal/mol, ΔE 13.2 kcal/mol
→ CO[C@@H]1CC(=C=O)[C@@H](O)O1: barrier 93.7 kcal/mol, ΔE 26.4 kcal/mol
→ CO[C@@]1(O)CC(=C=O)[C@@H]1O: barrier 101.6 kcal/mol, ΔE 41.2 kcal/mol